Computed reactions, easiest found (gas phase, electronic energies; relative to separate molecules; products apart, ions in contact; closed-shell steps only; from a machine-learned potential)

reaction, barrier, reaction energy (kcal/mol)
CN(C)/C=C/c1ccc(Cl)cc1.P>>CN(C)C(P)Cc1ccc(Cl)cc1  38.6 ± 0.9  -14.5 ± 0.9
CN(C)/C=C/c1ccc(Cl)cc1.P>>CN(C)/C=C/C1=CC=C(Cl)CC1P  54.0 ± 2.2  4.8 ± 0.9
C[C@@]1(Cl)O[C@@H]2CSC(=C1P)O2>>C/C(Cl)=C(/P)C(=O)SCC=O  24.4 ± 0.8  -31.2 ± 0.8
C[C@@]1(Cl)O[C@@H]2CSC(=C1P)O2>>C[C@@]1(Cl)O[C@@H]2CS[C@@H](O2)C1=P  38.4 ± 0.8  -28.6 ± 0.8
C[C@@]1(Cl)O[C@@H]2CSC(=C1P)O2>>C[C@@]1(Cl)O[C@@H]2C[C@@]1(P)C(=S)O2  39.7 ± 2.2  -40.3 ± 0.8
C[C@@]1(Cl)O[C@@H]2CSC(=C1P)O2>>CC(O)(Cl)/C(P)=C1\OC=CS1  57.9 ± 0.8  -23.6 ± 0.8
COC1CNCC(F)=C1Br>>C=O.FC1CNCC=C1Br  52.8 ± 0.7  9.6 ± 0.7
COC1CNCC(F)=C1Br>>CO.FC1=CNCC=C1Br  72.7 ± 0.8  16.3 ± 0.7
COC1CNCC(F)=C1Br>>C=NCC(F)/C(Br)=C\OC  80.5 ± 0.7  17.0 ± 0.7
COC1CNCC(F)=C1Br>>Br.COC1=C=C(F)CNC1  83.6 ± 2.2  51.1 ± 0.7
COC1CNCC(F)=C1Br>>C=C(F)[C@@H](Br)[C@H](C=N)OC  85.2 ± 0.8  11.4 ± 0.7
COC1CNCC(F)=C1Br>>C=NCC(OC)/C(Br)=C/F  85.2 ± 0.7  18.6 ± 0.7
COC1CNCC(F)=C1Br>>COC1CNC=C=C1Br.F  98.6 ± 0.7  43.6 ± 0.7
C=CC(O)(F)S.SC1=CCC=N1>>O[C@@](F)(S)CC[C@H]1CC=NC1=S  22.6 ± 0.8  -31.5 ± 0.8
C=CC(O)(F)S.SC1=CCC=N1>>C[C@@H]([C@H]1CC=NC1=S)[C@](O)(F)S  22.8 ± 0.8  -30.9 ± 0.8
C=CC(O)(F)S.SC1=CCC=N1>>O[C@@](F)(S)CC[C@@]1(S)C=CC=N1  29.0 ± 0.9  -27.4 ± 0.8
C=CC(O)(F)S.SC1=CCC=N1>>C=C[C@@](F)(S)O[C@H]1CCC(S)=N1  41.0 ± 0.9  -16.7 ± 0.8
CN(C)/C=C/C#N.c1c[nH]cn1>>CN(C)[C@@H](CC#N)[C@@H]1C=NC=N1  29.7 ± 0.8  2.5 ± 0.8
CN(C)/C=C/C#N.c1c[nH]cn1>>CN(C)/C(=C/C#N)C1N=CCN1  60.6 ± 0.8  6.9 ± 0.8
CN(C)/C=C/C#N.c1c[nH]cn1>>CN(C)C(C=C=N)c1cnc[nH]1  67.0 ± 0.9  8.5 ± 0.8
C=P.COCC=C=O>>COCC1PCC1=O  15.5 ± 0.6  -38.0 ± 0.6
C=P.COCC=C=O>>CO/C=C/C(=O)PC  27.1 ± 0.6  -39.7 ± 0.6
C=P.COCC=C=O>>C=PC(C=O)COC  27.9 ± 0.6  -27.2 ± 0.6
C=P.COCC=C=O>>C=PC(=O)CCOC  39.3 ± 0.6  -28.2 ± 0.6
C=C/C=C/N(C)C.C=[N+](C)[O-]>>CN(C)/C=C/C1CON(C)C1  18.3 ± 0.8  -25.9 ± 0.8
Br.CN(C)/C=C/C#N>>CN(C)C(Br)CC#N  5.9 ± 0.6  -16.7 ± 0.6
Br.CN(C)/C=C/C#N>>CN(C)/C=C/C(=N)Br  14.9 ± 0.6  -6.4 ± 0.6
Br.CN(C)/C=C/C#N>>CN(C)CC=C=NBr  55.3 ± 2.1  35.5 ± 0.6
Br.CN(C)/C=C/C#N>>CN(C)CC(Br)C#N  71.5 ± 0.6  -4.9 ± 0.6
CC([OH2+])C1CC1>>C.[OH+]=CC1CC1  55.8 ± 0.2  4.5 ± 0.2
C=C(C)C=C=O.NN>>CC(C)(C=C=O)NN  52.8 ± 0.6  -18.6 ± 0.6
C=C(C)C=C=O.NN>>CC(C=C=O)CNN  57.0 ± 0.6  -15.1 ± 0.6
C=C(C)C=C=O.NN>>C/C(=C\C=O)CNN  63.7 ± 0.6  -14.4 ± 0.6
CP(C)C=C=O.Nc1ccccc1>>CP(C)[C@@H]1C(=O)[C@H]2C=C[C@]1(N)C=C2  40.0 ± 1.0  3.7 ± 0.9
C1=C2NC12.COC1=CN1N>>CO[C@@]1([C@@]23C=C2N3)CN1N  -2.4 ± 0.7  -62.5 ± 0.7